[R]C=C=C with methylborane (addition): calculated barriers for 5 substituents R (gas phase, no zero-point energy; relative to separate molecules; lowest routes found; machine-learned potential, ±0.6 kcal/mol)

R = fluoromethyl: BC.C=C=CCF → CBC/C=C\CF

barrier, kcal/mol
BC.C=C=CCF → CBC/C=C\CF: -3.0
BC.C=C=COC(F)(F)F → CBC/C=C\OC(F)(F)F: -2.9
BC.C=C=CC(F)F → CBC/C=C\C(F)F: -1.9
BC.C=C=CC(F)(F)F → CBC/C=C\C(F)(F)F: -1.8
BC.C=C=CC(=C)C → C=C(C)/C=C\CBC: -1.0